Calculated reaction path (gas phase, no zero-point energy; ±3 kJ/mol)

C[C@@](F)(CN)C[Si@H](N)F → C/C(=C\[SiH](N)F)CN.F (loss of hydrogen fluoride)

Reactant (Å):
C 0.94 -1.32 -0.29
C 0.45 0.11 -0.23
F 0.72 0.58 1.08
C 1.21 1.03 -1.16
N 2.64 0.98 -0.90
C -1.05 0.24 -0.46
Si -2.20 -0.58 0.76
N -1.84 -0.09 2.33
F -2.10 -2.16 0.53
H 0.46 -1.92 0.48
H 2.02 -1.34 -0.14
H 0.71 -1.75 -1.26
H 1.03 0.70 -2.19
H 0.78 2.03 -1.05
H 3.14 1.54 -1.58
H 2.84 1.38 0.01
H -1.28 -0.16 -1.45
H -1.31 1.30 -0.48
H -3.61 -0.26 0.46
H -0.89 0.11 2.60
H -2.44 -0.28 3.11

Transition state (Å), 220 kJ/mol above it:
C 0.94 -1.16 0.17
C 0.36 0.04 -0.50
F 0.81 1.38 1.00
C 1.18 0.74 -1.53
N 2.57 0.84 -1.14
C -1.01 0.39 -0.35
Si -2.24 -0.65 0.56
N -1.94 -0.46 2.21
F -2.09 -2.17 0.12
H 0.43 -1.39 1.10
H 2.00 -1.04 0.32
H 0.77 -1.99 -0.52
H 1.09 0.11 -2.43
H 0.69 1.69 -1.75
H 3.10 1.28 -1.87
H 2.61 1.41 -0.31
H -1.38 1.07 -1.11
H -0.45 1.12 0.50
H -3.61 -0.29 0.19
H -1.13 0.05 2.55
H -2.49 -0.85 2.95

Product (Å), at +49 kJ/mol:
C 0.89 -1.51 -0.36
C 0.25 -0.21 -0.75
F 0.85 1.44 1.77
C 1.05 0.63 -1.72
N 2.41 0.82 -1.23
C -0.94 0.23 -0.30
Si -2.17 -0.56 0.83
N -2.06 0.17 2.35
F -1.94 -2.14 0.87
H 0.25 -2.11 0.29
H 1.84 -1.32 0.13
H 1.12 -2.09 -1.26
H 1.12 0.07 -2.66
H 0.51 1.55 -1.92
H 2.98 1.27 -1.94
H 2.42 1.43 -0.42
H -1.25 1.20 -0.68
H 0.39 1.04 1.06
H -3.55 -0.40 0.34
H -1.19 0.51 2.73
H -2.78 0.11 3.04

Bond lengths, start to saddle to product (Å; atoms in order): C2–F3 1.42, 2.06, 3.07; C6–H18 1.09, 1.25, 2.07; F3–H18 2.66, 1.38, 0.93


COCCC#CCCl → C=C=C=CCOC.Cl (loss of hydrogen chloride)

Reactant (Å):
C -2.82 0.58 -0.11
O -1.71 -0.21 0.25
C -1.03 -0.67 -0.89
C 0.22 -1.40 -0.43
C 1.20 -0.51 0.20
C 1.99 0.24 0.70
C 2.94 1.14 1.34
Cl 4.32 1.53 0.26
H -3.32 0.88 0.81
H -2.51 1.47 -0.66
H -3.53 0.01 -0.72
H -1.67 -1.36 -1.45
H -0.76 0.16 -1.54
H -0.07 -2.18 0.28
H 0.68 -1.90 -1.29
H 2.47 2.08 1.60
H 3.36 0.69 2.23

Transition state (Å), 251 kJ/mol above it:
C -2.07 -2.12 -1.28
O -1.66 -1.34 -0.17
C -0.63 -0.45 -0.53
C -0.36 0.45 0.65
C 0.72 0.26 1.48
C 1.86 0.59 1.88
C 2.71 1.58 1.52
Cl 1.36 2.73 -0.37
H -1.25 -2.75 -1.64
H -2.40 -1.48 -2.10
H -2.89 -2.74 -0.95
H -0.94 0.17 -1.38
H 0.28 -0.99 -0.81
H -1.26 0.88 1.09
H 0.31 1.47 0.19
H 3.51 1.39 0.82
H 2.73 2.51 2.06

Product (Å), at +90 kJ/mol:
C -2.07 -2.15 -1.31
O -1.77 -1.36 -0.18
C -0.75 -0.43 -0.48
C -0.51 0.40 0.74
C 0.70 0.65 1.21
C 1.87 0.89 1.63
C 3.09 1.15 2.06
Cl 0.50 3.12 -1.52
H -1.20 -2.73 -1.63
H -2.42 -1.54 -2.14
H -2.87 -2.83 -1.01
H -1.07 0.22 -1.31
H 0.17 -0.93 -0.79
H -1.38 0.82 1.23
H 0.50 2.35 -0.50
H 3.96 0.74 1.56
H 3.25 1.79 2.92

Changing bonds at start, saddle and product (Å; atoms numbered as listed): C4–H15 1.09, 1.30, 2.51; C7–Cl8 1.79, 2.59, 4.84; Cl8–H15 5.23, 1.73, 1.28